Calculated barriers for different R in [R]CC(=O)O with isoprene ([4+2] cycloaddition) (gas phase, no zero-point energy; relative to separate molecules; lowest routes found)

R = dimethylamino: C=CC(=C)C.CN(C)CC(=O)O → CC1=CCOC(O)(CN(C)C)C1

| R | barrier (kcal/mol) | reaction energy (kcal/mol) |
|---|---|---|
| formyl | 40.1 ± 0.4 | -10.4 ± 0.4 |
| bromo | 35.8 ± 0.7 | -13.9 ± 0.7 |
| silyl | 38.9 ± 0.7 | -7.6 ± 0.7 |
| hydroxy | 35.8 ± 0.4 | -10.4 ± 0.4 |
| amino | 38.2 ± 0.7 | -12.6 ± 0.7 |
| cyanomethyl | 40.6 ± 0.8 | -9.1 ± 0.8 |
| H | 38.3 ± 0.4 | -8.4 ± 0.4 |
| dimethylamino | 43.9 ± 0.8 | -11.6 ± 0.8 |